Computed reactions, easiest found (gas phase, no zero-point energy; relative to the pair in contact; products in contact)

reaction, barrier, reaction energy (kJ/mol)
CC(=O)OC1CO1.C[S-]>>CC(=O)[O-].CSCC=O  21 ± 3  -194 ± 3
CC(=O)OC1CO1.C[S-]>>CSC(C)=O.O=CC[O-]  35 ± 3  8 ± 3
CC(=O)OC1CO1.C[S-]>>C=C([O-])OC1CO1.CS  55 ± 3  47 ± 3
CC(=O)OC1CO1.C[S-]>>CSC(C[O-])OC(C)=O  66 ± 3  -49 ± 3
C[S-].c1coc(C2CO2)c1>>CSCC([O-])c1ccco1  55 ± 3  -63 ± 3
C[S-].c1coc(C2CO2)c1>>CSC(C[O-])c1ccco1  64 ± 3  -33 ± 3
C[S-].c1coc(C2CO2)c1>>CSC1C=CO/C1=C\C[O-]  110 ± 3  58 ± 3
C[S-].c1coc(C2CO2)c1>>CS.[O-]/C=C\c1ccco1  181 ± 9  -116 ± 3
C[S-].c1coc(C2CO2)c1>>CS/C(=C\C=C/[O-])C1CO1  193 ± 3  -23 ± 3
C[S-].c1coc(C2CO2)c1>>C=C([O-])c1ccco1.CS  204 ± 9  -88 ± 3
C[S-].c1coc(C2CO2)c1>>CSCO[CH-]c1ccco1  217 ± 9  71 ± 3
C[S-].O=[N+]([O-])C1CO1>>CSCC=O.O=N[O-]  25 ± 2  -184 ± 2
C[S-].O=[N+]([O-])C1CO1>>C=S.CC=O.O=N[O-]  108 ± 3  -101 ± 3
C[S-].O=[N+]([O-])C1CO1>>CSC1CO1.O=N[O-]  122 ± 2  -75 ± 2
C[S-].O=[N+]([O-])C1CO1>>CS[O-].O=NC1CO1  126 ± 3  38 ± 2
C[S-].O=[N+]([O-])C1CO1>>CSCOC=[N+]([O-])[O-]  168 ± 2  -56 ± 2